Dissociation: 7 computed examples (gas phase, electronic energies; products in contact; closed-shell steps only)

(barrier, reaction energy; kcal/mol)
- C=C(P)/N=N\Cl → C=C(P)[N+]#N.[Cl-]: 11.4 ± 0.4, 5.3 ± 0.4
- C[C@@H]1C[C@H](C)O[C@@](N)(Cl)C1 → C[C@H]1CC(=[NH2+])O[C@@H](C)C1.[Cl-]: 13.2 ± 0.7, 4.3 ± 0.7
- CC(N)(Cl)CCS → CC(=[NH2+])CCS.[Cl-]: 20.7 ± 0.5, 7.5 ± 0.5
- NCSC(=S)C(=O)C(=O)CF → C=[NH2+].O=C(CF)C(=O)C(=S)[S-]: 37.7 ± 0.8, 24.5 ± 0.8
- CCN(CC)OC/C=C(\C)N → C=CC(C)=[NH2+].CCN([O-])CC: 43.2 ± 2.2, 39.1 ± 2.1
- CCN1N=C(C)C1Br → CC[N+]1=NC(C)=C1.[Br-]: 51.8 ± 0.6, 46.1 ± 0.6
- C=NCC(N)SN → C=NCC=[NH2+].N[S-]: 58.8 ± 2.1, 53.5 ± 2.1